Isomers by computed energy, eV (gas phase, no zero-point energy; best shapes found; machine-learned potential, ±0.02 eV)

| isomer | energy |
|---|---|
| C=C(Cl)CC(F)Cl | 0.00 |
| F[C@]1(Cl)C[C@H](Cl)C1 | 0.03 |
| CC(Cl)/C(Cl)=C/F | 0.16 |
| C=C(Cl)C(Cl)CF | 0.20 |
| FCC(Cl)/C=C/Cl | 0.22 |
| C=C(CF)C(Cl)Cl | 0.29 |
| C=CC(Cl)(Cl)CF | 0.31 |
| FC[C@@]1(Cl)C[C@H]1Cl | 0.56 |

| isomer | energy |
|---|---|
| CC1(CO)CC(=O)N1 | 0.00 |
| CC(N)(C=C=O)CO | 0.80 |
| C[C@@]1(CO)N[C@@H]1C=O | 1.19 |
| CC(N)(C#CO)CO | 2.02 |
| CC([NH3+])(C#C[O-])CO | 2.32 |

| isomer | energy |
|---|---|
| C/C=C(\O)C(C)COC=O | 0.00 |
| C/C=C(\O)[C@@H]1CO[C@@H](O)C1 | 0.16 |
| C/C=C(\O)C(CO)CC=O | 0.52 |

| isomer | energy |
|---|---|
| CCOC1=C(Cl)CCC1 | 0.00 |
| C=C/C(OCC)=C(\C)Cl | 0.59 |
| C=C(Cl)/C(=C\C)OCC | 0.66 |